Computed reactions and their energies (gas phase, electronic energies; products in contact; from a machine-learned potential, ±0.6 kcal/mol)

N#C[CH-:1]O[C:2](F)(F)[F:3] → N#C[CH:1]1O[C:2]1(F)F.[F-:3] (loss of fluoride): broken C2–F3; formed C1–C2; ΔE 33.8 kcal/mol

N#C[CH-:1][O:2][C:3](F)(F)[F:4] → N#C[CH:1]([C:3](F)(F)[O-:2])[F:4] (rearrangement): broken C1–O2, C3–F4; formed C1–C3, C1–F4; ΔE -32.4 kcal/mol

FC(F)(F)O[CH-:1]C#[N:2] → FC(F)(F)O[C:1]#C[NH-:2] (rearrangement): broken C1–H3; formed N2–H3; ΔE 32.3 kcal/mol